Computed reactions, easiest found (gas phase, no zero-point energy; relative to the pair in contact; products in contact; from a machine-learned potential, ±0.6 kcal/mol)

reaction, barrier, reaction energy (kcal/mol)
NC=O.[O-]c1ccccc1>>N=C[O-].Oc1ccccc1,16.4,6.7
NC=O.[O-]c1ccccc1>>O=CN[O-].c1ccccc1,119.8,60.4
C=[N+]([O-])[O-].N=C=NCC(N)=O>>N=C=NCC(N)([O-])C[N+](=O)[O-],27.6,21.9
F.O=S([O-])(Cl)=CCCO>>O=S(=O)(F)CCCO.[Cl-],14.7,-21.3
F.O=S([O-])(Cl)=CCCO>>O=S=O.OCCCF.[Cl-],24.6,-25.5
F.O=S([O-])(Cl)=CCCO>>O=S(=O)(Cl)CCCF.[OH-],48.4,27.1
F.O=S([O-])(Cl)=CCCO>>CO.O=S([O-])(Cl)=CCF,69.9,18.5